Addition, calculated (gas phase, electronic energies; relative to separate molecules; closed-shell steps only)

(barrier, reaction energy; kcal/mol)
- FCc1ccco1.O=CO → O=COC1CC=C(CF)O1: 38.9 ± 0.7, -1.9 ± 0.7
- BC.FCc1ccccc1 → BC[C@@H]1C=C[C@@H](CF)C=C1: 59.0 ± 0.7, 13.3 ± 0.7
- C#N.CC(=O)OCC(=O)OC(C)=O → CC(=O)O/C=C(/OC=N)OC(C)=O: 48.0 ± 0.9, 14.5 ± 0.9
- CC(=O)OC(=O)COc1ccccc1.NO → CC(=O)OC(O)(COc1ccccc1)NO: 27.8 ± 1.1, -12.8 ± 1.1
- C=CCCF.CS → CC(CS)CCF: 86.2 ± 0.5, -25.0 ± 0.5
- NC(=C=O)NO.NC(F)C(=O)Br → N[C@H](F)[C@@](O)(Br)NC(=C=O)NO: 27.8 ± 0.8, -8.7 ± 0.8
- FCS.c1ccncc1 → FCSC1CC=CC=N1: 57.0 ± 0.6, 8.7 ± 0.6
- ClC1=CCOC1.O=C1[C@@H]2CS[C@H]12 → Cl[C@]1(O[C@H]2[C@@H]3CS[C@@H]32)C=COC1: 29.5 ± 0.8, -26.0 ± 0.8
- C=C1C=C(S)O1.C=C=CC1CS1 → C=C(C[C@H]1CS1)[C@@H]1C(=C)OC1=S: 22.0 ± 0.8, -57.2 ± 0.8
- C=C/C=C/OC.CCC(=O)OC(C)=O → C=CCC(OC)OC(=C)OC(=O)CC: 42.8 ± 0.6, 5.2 ± 0.6
- CS(=O)(=O)CF.c1c[nH]cn1 → C=S(=O)(CF)OC1CN=CN1: 68.4 ± 0.8, 47.0 ± 0.8
- CCO.O=C(O)CF → CCOC(O)(O)CF: 37.3 ± 0.6, -4.1 ± 0.6
- C=[N+](C)[O-].FCOc1ccccc1 → CN(O)CC(F)Oc1ccccc1: 47.1 ± 0.9, -23.4 ± 0.9
- C=CCCF.C=P → CPC/C=C/CF: 19.0 ± 0.5, -29.8 ± 0.5
- NC(=O)CF.Nc1ccccc1 → N=C1C=CC=C[C@H]1[C@](N)(O)CF: 49.8 ± 0.9, 25.2 ± 0.8
- BO/C=N/C.CCC1(C)C=N1 → BO[C@H](N=C)N1C[C@@]1(C)CC: 29.7 ± 0.8, -27.4 ± 0.8
- C=CC=C.CC(=O)OC(=O)CB(O)O → C=CC(C)O/C(=C\B(O)O)OC(C)=O: 45.6 ± 1.0, 0.1 ± 1.0
- Cl.FCc1ccco1 → FC[C@H]1OC=C[C@@H]1Cl: 34.2 ± 0.6, -0.7 ± 0.6
- BO.NC(=O)CF → NC(CF)OBO: 19.8 ± 0.5, -37.1 ± 0.5
- CBC.CC(=O)CCC(=O)OC(C)=O → CB(C)OC(C)OC(=O)CCC(C)=O: 7.9 ± 1.0, -48.8 ± 1.0
- C=P.Nc1ccc(CF)cc1 → NC1=CC(CP)/C(=C\F)C=C1: 34.9 ± 0.8, 4.4 ± 0.8
- CBC.FCc1ccc(Cl)cc1 → CBCC1C=C(CF)CC=C1Cl: 62.2 ± 0.8, 7.5 ± 0.8
- C=P.CC(=O)OC(=O)CO → CC(=O)OC(=O)COCP: 42.2 ± 0.7, -10.9 ± 0.7
- C=COC.O=C(O)CF → COC(C)OC(=O)CF: 22.4 ± 0.6, -19.7 ± 0.6
- C=CC(=C)C.CC(=O)OCF → C=CC(C)(C)OC(=C)OCF: 46.7 ± 0.8, 17.3 ± 0.8